Calculated barriers (gas phase, no zero-point energy; relative to separate molecules; closed-shell steps only; machine-learned potential, ±0.8 kcal/mol)

From CCCC(CC)NCC

| product | barrier (kcal/mol) |
|---|---|
| CC.CCC/C=N\CC | 104.4 |
| CC.CCC/C=N/CC | 105.0 |

From C1C[SiH2]CO1.N#CC(=S)CN

| product | barrier (kcal/mol) |
|---|---|
| NCC(S)=C=N[SiH]1CCOC1 | 33.7 |
| N=C=C(CN)S[SiH]1CCOC1 | 40.2 |
| NCC(=S)/C=N/[SiH]1CCOC1 | 48.2 |
| NCC(=S)C1=N[SiH2]COCC1 | 63.2 |
| N=C=C(CN)SC1COC[SiH2]1 | 67.1 |